Calculated reaction energies (gas phase, electronic energies; products apart; closed-shell steps only; ±3 kJ/mol)

{"reactant": "CC1=CN[C@]2(NO)CN[C@H]12", "reactions_kj_mol": [{"product": "CNC1C(C)=CN/C1=N/O", "reaction_energy": -79}, {"product": "CNC1C(C)=CN=C1NO", "reaction_energy": -51}, {"product": "C=NC1C(=N)NC=C1C.O", "reaction_energy": -155, "type": "loss of water"}]}


{"reactant": "C=C1[C@@](C)(O)[C@H](CC)[C@@]1(C)S", "reactions_kj_mol": [{"product": "C=C(C(C)=S)C(C)(O)CCC", "reaction_energy": -24}]}


{"reactant": "CC(C)(F)C#CC(N)=O", "reactions_kj_mol": [{"product": "CC(C)(F)C#CC(=N)O", "reaction_energy": 47, "type": "[1,3] hydrogen shift"}, {"product": "C=C(C)C#CC(N)=O.F", "reaction_energy": 53, "type": "loss of hydrogen fluoride"}, {"product": "CC(C)(F)C(N)=C=C=O", "reaction_energy": -2, "type": "[1,3] shift of a group"}, {"product": "CC1(F)CC1=C=C(N)O", "reaction_energy": 186}, {"product": "C#CC(C)(C)F.N=C=O", "reaction_energy": 66, "type": "loss of isocyanic acid"}, {"product": "CC(C)(F)/C=C1\\OC1=N", "reaction_energy": 129}, {"product": "C#CC(N)=O.C=C(C)F", "reaction_energy": 115}, {"product": "CC(C)(F)C1=CC(=N)O1", "reaction_energy": 61}]}